[1,5] shift of a group, calculated reaction energy and barrier (gas phase, no zero-point energy; closed-shell steps only)

reaction energy, barrier in kJ/mol
C#CC1=C(O/C=C/C)CCO1 | C/C=C/C=C=C1OCCC1=O | -113 ± 2 | 200 ± 9
CC1=C(C=O)OCN1 | CC(=N)C1=COCO1 | +29 ± 2 | 242 ± 2
C=C(N)/C(F)=C\CC | C=C/C(F)=C(/N)CC | -15 ± 2 | 303 ± 2
CCC(CC)=C(CC)N=N | C=C(CC)/C(CC)=N\NC | +10 ± 3 | 330 ± 3
CN(C=O)Cc1ccco1 | C=C1C=CC(N(C)C=O)O1 | +35 ± 3 | 363 ± 3
O=c1ccn([SiH3])cc1 | [SiH3]Oc1ccncc1 | -54 ± 2 | 398 ± 2